Loss of acetylene, calculated (gas phase, no zero-point energy; products apart; closed-shell steps only; machine-learned potential)

reaction energy in kcal/mol
C=CBC → BC.C#C: 51.7 ± 0.3
C#CC/C=C(\S)C(C)=O → C#C.C=CC(=S)C(C)=O: 28.3 ± 0.6
C=CC(CN(C)C)N=O → C#C.CN(C)C/C=N/O: 22.0 ± 0.6
C=CC(C)N=O → C#C.C/C=N/O: 22.9 ± 0.4
C=COC(=N)NO → C#C.NC(=O)NO: 10.6 ± 0.5
C=COC(=C)C(F)Cl → C#C.CC(=O)C(F)Cl: 19.8 ± 0.6
C=CC(C)N=O → C#C.C/C=N\O: 22.9 ± 0.4
C=CC/N=C/CC → C#C.C=NCCC: 41.7 ± 0.5
C=CC(N)(Br)C#CC → C#C.CC=C=C(N)Br: 42.4 ± 0.6
C#CC(C)(O)CCC → C#C.CCCC(C)=O: 11.6 ± 0.3
C#CCNC=S → C#C.C=NC=S: 35.9 ± 0.4
C#CCCBc1ccco1 → C#C.C=CBc1ccco1: 24.8 ± 0.7